Lowest calculated barriers found (gas phase, no zero-point energy; reactants and products apart; closed-shell steps only; ±0.7 kcal/mol)

Reactant: N/C(S)=C1/CO1.OC1CNP1
Product: N[C@](S)([C@@H]1CO1)N1C[C@H](O)P1
Barrier: 41.6 kcal/mol
Reaction energy: -31.8 kcal/mol

---

Reactant: COC1=CNO1.N#CCC#N
Product: CO[C@H]1ON[C@@H]1N=C=CC#N
Barrier: 34.5 kcal/mol
Reaction energy: -7.8 kcal/mol

---

Reactant: N#C[C@]1(F)CC[C@]1(S)Br
Product: Br.N#CC1(F)CCC1=S
Barrier: 46.6 kcal/mol
Reaction energy: 17.6 kcal/mol

Reactant: N#C[C@]1(F)CC[C@]1(S)Br
Product: Br.N#CC1(F)CC=C1S
Barrier: 53.2 kcal/mol
Reaction energy: 20.2 kcal/mol

Reactant: N#C[C@]1(F)CC[C@]1(S)Br
Product: N=C=C(F)CCC(=S)Br
Barrier: 54.3 kcal/mol
Reaction energy: 21.7 kcal/mol

Reactant: N#C[C@]1(F)CC[C@]1(S)Br
Product: F.N#CC1=CCC1(S)Br
Barrier: 70.2 kcal/mol
Reaction energy: 12.0 kcal/mol

---

Reactant: C/C=C(/F)C(=O)C(C)CO[SiH3]
Product: C=C/C(F)=C(\O)C(C)CO[SiH3]
Barrier: 37.2 kcal/mol
Reaction energy: 9.9 kcal/mol

Reactant: C/C=C(/F)C(=O)C(C)CO[SiH3]
Product: C/C=C(/F)[C@H]1O[SiH2]OC[C@H]1C
Barrier: 38.3 kcal/mol
Reaction energy: -37.9 kcal/mol

Reactant: C/C=C(/F)C(=O)C(C)CO[SiH3]
Product: C[C@H](CO[SiH3])C1=C(F)[C@H](C)O1
Barrier: 60.5 kcal/mol
Reaction energy: 28.3 kcal/mol

Reactant: C/C=C(/F)C(=O)C(C)CO[SiH3]
Product: C/C=C(F)\C(O)=C(/C)CO[SiH3]
Barrier: 70.5 kcal/mol
Reaction energy: 9.2 kcal/mol

Reactant: C/C=C(/F)C(=O)C(C)CO[SiH3]
Product: C=CCO[SiH3].CCC(F)=C=O
Barrier: 74.1 kcal/mol
Reaction energy: 45.4 kcal/mol

Reactant: C/C=C(/F)C(=O)C(C)CO[SiH3]
Product: CC#CC(=O)C(C)CO[SiH3].F
Barrier: 74.2 kcal/mol
Reaction energy: 23.4 kcal/mol

---

Reactant: CC1=C=CSC(C)(C)C1=O
Product: C#CC(C)=C=O.CC(C)=S
Barrier: 45.6 kcal/mol
Reaction energy: 26.4 kcal/mol

Reactant: CC1=C=CSC(C)(C)C1=O
Product: C=C1C=CSC(C)(C)C1=O
Barrier: 53.6 kcal/mol
Reaction energy: -36.3 kcal/mol

Reactant: CC1=C=CSC(C)(C)C1=O
Product: C#CC(=C)C(=O)C(C)(C)S
Barrier: 53.7 kcal/mol
Reaction energy: 4.2 kcal/mol

Reactant: CC1=C=CSC(C)(C)C1=O
Product: CC#CC=S.CC(C)=C=O
Barrier: 53.8 kcal/mol
Reaction energy: 28.5 kcal/mol

---

Reactant: CNOC(Cl)CN
Product: CNCl.NCC=O
Barrier: 56.2 kcal/mol
Reaction energy: 4.2 kcal/mol

Reactant: CNOC(Cl)CN
Product: CNO.N/C=C/Cl
Barrier: 82.8 kcal/mol
Reaction energy: 20.0 kcal/mol